Calculated reactions and barriers (gas phase, no zero-point energy; products apart; closed-shell steps only)

CC1=N[CH:1](N)[CH:2]=N1 → CC1=N[CH2:2][C:1](N)=N1 ([1,5] hydrogen shift): broken C1–H3; formed C2–H3; barrier 97 ± 2 kJ/mol, ΔE -61 ± 2 kJ/mol

CC1=[N:1][CH:2](N)C=N1 → Cc1nc[c:2](N)[nH:1]1 ([1,5] hydrogen shift): broken C2–H3; formed N1–H3; barrier 158 ± 2 kJ/mol, ΔE -65 ± 2 kJ/mol

CC1=[N:1][CH:2]([NH2:3])C=N1 → CC(/N=C\[CH:2]=[NH:3])=[NH:1] (rearrangement): broken N1–C2, N3–H4; formed N1–H4; barrier 273 ± 2 kJ/mol, ΔE 69 ± 2 kJ/mol

CC1=N[CH:1](N)[CH:2]=N1 → C/C(=N/[CH2:1]N)[N+]#[C-:2] (rearrangement): broken C1–C2, C2–H3; formed C1–H3; barrier 313 ± 2 kJ/mol, ΔE 105 ± 2 kJ/mol

NC1C=NC([CH3:1])=[N:2]1 → NC1C=NC(=[CH2:1])[NH:2]1 ([1,3] hydrogen shift): broken C1–H3; formed N2–H3; barrier 337 ± 2 kJ/mol, ΔE 34 ± 2 kJ/mol

CO[C:1](C(C)(C)CN)([CH3:2])[F:3] → CO[C:1](C(C)(C)CN)=[CH2:2].[FH:3] (loss of hydrogen fluoride): broken C1–F3, C2–H4; formed F3–H4; barrier 201 ± 3 kJ/mol, ΔE 73 ± 3 kJ/mol

COC(C)(F)[C:1](C)(C)[CH2:2][NH2:3] → COC(C)(F)[CH:1](C)C.[CH2:2]=[NH:3] (fragmentation): broken C1–C2, N3–H4; formed C1–H4; barrier 429 ± 3 kJ/mol, ΔE 88 ± 3 kJ/mol

CO[C:1](C)(F)[C:2](C)(CN)[CH3:3] → CO[CH:1](C)F.C[C:2](CN)=[CH2:3] (fragmentation): broken C1–C2, C3–H4; formed C1–H4; barrier 475 ± 3 kJ/mol, ΔE 99 ± 3 kJ/mol

CN(C[NH2:1])O[C:2](C)(C)[F:3] → CN1C[NH:1][C:2](C)(C)O1.[FH:3] (loss of hydrogen fluoride): broken N1–H4, C2–F3; formed N1–C2, F3–H4; barrier 232 ± 3 kJ/mol, ΔE 38 ± 3 kJ/mol

CC(C)(F)[O:3][N:2](CN)[CH3:1] → CC(C)(F)[OH:3].NC[N:2]=[CH2:1] (fragmentation): broken C1–H4, N2–O3; formed O3–H4; barrier 242 ± 3 kJ/mol, ΔE -64 ± 3 kJ/mol

CN(CN)O[C:1](C)([CH3:2])[F:3] → CN(CN)O[C:1](C)=[CH2:2].[FH:3] (loss of hydrogen fluoride): broken C1–F3, C2–H4; formed F3–H4; barrier 299 ± 3 kJ/mol, ΔE 94 ± 3 kJ/mol

CC(C)(F)[O:3][N:1](C)[CH2:2]N → CC(C)(F)[O:3][CH:2](N)[NH:1]C (rearrangement): broken N1–O3, C2–H4; formed N1–H4, C2–O3; barrier 300 ± 3 kJ/mol, ΔE -137 ± 3 kJ/mol

CC(C)(F)[O:4][N:1](C)[CH2:2][NH2:3] → CC(C)(F)[O:4][CH2:2][N:1](C)[NH2:3] (rearrangement): broken N1–O4, C2–N3; formed N1–N3, C2–O4; barrier 302 ± 3 kJ/mol, ΔE -25 ± 3 kJ/mol

CN(CN)[O:1][C:2](C)(F)[CH3:3] → CN(CN)[OH:1].C[C:2](F)=[CH2:3] (fragmentation): broken O1–C2, C3–H4; formed O1–H4; barrier 312 ± 3 kJ/mol, ΔE 116 ± 3 kJ/mol

C[C@:1]12OC[C@@:3]1([F:4])[CH2:2]2 → C[C:1]1([F:4])OC[C:3]1=[CH2:2] (rearrangement): broken C1–C2, C3–F4; formed C1–F4; barrier 162 ± 2 kJ/mol, ΔE -90 ± 2 kJ/mol

C[C@@:1]12[C@@](F)(C[O:3]1)[CH2:2]2 → C[C:1]1=[CH:2]C1(F)C[OH:3] (rearrangement): broken C1–O3, C2–H4; formed O3–H4; barrier 275 ± 9 kJ/mol, ΔE -4 ± 2 kJ/mol

F[C@]12C[C@@:2]1([CH3:1])[O:3]C2 → FC1(C[OH:3])C[C:2]1=[CH2:1] (rearrangement): broken C1–H4, C2–O3; formed O3–H4; barrier 298 ± 2 kJ/mol, ΔE -10 ± 2 kJ/mol

F[C@@]12CO[C@:2]1([CH3:1])[CH2:3]2 → FC1([CH3:3])CO[C:2]1=[CH2:1] (rearrangement): broken C1–H4, C2–C3; formed C3–H4; barrier 334 ± 2 kJ/mol, ΔE -80 ± 2 kJ/mol

CNC(C)(C(=O)O)[O:1][CH2:2][NH2:3] → CNC(C)(C(=O)O)[OH:1].[CH2:2]=[NH:3] (fragmentation): broken O1–C2, N3–H4; formed O1–H4; barrier 220 ± 3 kJ/mol, ΔE 70 ± 3 kJ/mol

C[NH:1][C:2](C)(C(=O)O)[O:3]CN → C/[N:1]=[C:2](/C)C(=O)O.NC[OH:3] (fragmentation): broken N1–H4, C2–O3; formed O3–H4; barrier 232 ± 3 kJ/mol, ΔE 57 ± 3 kJ/mol

CN[C:1](C)(C(O)=[O:4])[O:2][CH2:3]N → CN[C:1](C)=C(O)[OH:4].N[CH:3]=[O:2] (fragmentation): broken C1–O2, C3–H5; formed O4–H5; barrier 243 ± 3 kJ/mol, ΔE 54 ± 3 kJ/mol

O=CC1=C[CH:1](F)[O:2]1 → O=CC(/C=[CH:1]/F)=[O:2] (ring opening): broken C1–O2; barrier 88 ± 2 kJ/mol, ΔE -96 ± 2 kJ/mol

O=C[C:1]1=[CH:2][CH:3](F)[O:4]1 → F[CH:3]=[O:4].O=C[C:1]#[CH:2] (retro-[2+2] cycloaddition): broken C1–O4, C2–C3; barrier 262 ± 2 kJ/mol, ΔE 23 ± 2 kJ/mol